Lowest calculated barriers found (gas phase, electronic energies; relative to separate molecules; products apart, ions in contact; ±3 kJ/mol)

Reactions of CC(=S)P(F)F.O=C1C=NC1
* C[C@@H](S[C@H]1N=CC1=O)P(F)F, barrier 85 kJ/mol, energy change -93 kJ/mol
* C=C(SOC1C=NC1)P(F)F, barrier 177 kJ/mol, energy change 33 kJ/mol
Reactions of C=CC1=C[C@@H](Cl)[C@]1(O)Cl
* C=CC1=CC(Cl)C1=O.Cl, barrier 132 kJ/mol, energy change 27 kJ/mol
* C=CC(/C=C/Cl)=C(/O)Cl, barrier 158 kJ/mol, energy change -10 kJ/mol
* OC1(Cl)C=C/C1=C\CCl, barrier 204 kJ/mol, energy change 30 kJ/mol
* CC=C=CC(Cl)C(=O)Cl, barrier 227 kJ/mol, energy change -12 kJ/mol
* C=C[C@]12C[C@@H](Cl)[C@@]1(Cl)O2, barrier 319 kJ/mol, energy change 72 kJ/mol
* C=C/C=C/C(Cl)C(=O)Cl, barrier 320 kJ/mol, energy change -63 kJ/mol
Reactions of CC(S)SC=O.N/C=C(\N)CCl
* C[C@@H](S)S[C@@H](O)[C@H](N)C(=N)CCl, barrier 103 kJ/mol, energy change -33 kJ/mol
* C[C@@H](S)S[C@H](O)N/C(=C\N)CCl, barrier 136 kJ/mol, energy change -21 kJ/mol
* C[C@@H](S)S[C@H](O)[C@H](N)/C(N)=C/Cl, barrier 137 kJ/mol, energy change -31 kJ/mol
* C[C@@H](S)S[C@@H](O)[C@](N)(C=N)CCl, barrier 160 kJ/mol, energy change -24 kJ/mol
Reactions of COCN([N+]#N)C(=O)CCCO
* COCN(C#[O+])CCCO.N#N, barrier 125 kJ/mol, energy change -219 kJ/mol